Substituent effects on [R]CC(C)OC(C)=O (loss of acetic acid), calculated (gas phase, no zero-point energy; products apart; closed-shell steps only; lowest routes found; machine-learned potential)

R = tert-butyl: CC(=O)OC(C)CC(C)(C)C → C/C=C/C(C)(C)C.CC(=O)O

| R | barrier (kcal/mol) | reaction energy (kcal/mol) |
|---|---|---|
| 2-hydroxyethyl | 50.9 ± 0.4 | +15.0 ± 0.4 |
| difluoromethyl | 49.6 ± 0.7 | +16.5 ± 0.7 |
| methylthio | 49.8 ± 0.6 | +15.7 ± 0.6 |
| 2-oxopropyl | 71.2 ± 0.5 | +17.8 ± 0.4 |
| fluoromethyl | 49.9 ± 0.6 | +17.6 ± 0.6 |
| methoxymethyl | 66.3 ± 0.4 | +18.0 ± 0.4 |
| dimethylphosphino | 64.8 ± 0.7 | +16.1 ± 0.7 |
| hydroxy | 53.9 ± 0.3 | +14.3 ± 0.3 |
| formyl | 63.8 ± 0.4 | +12.6 ± 0.4 |
| acetamido | 68.3 ± 0.8 | +15.3 ± 0.8 |
| phenoxy | 54.0 ± 0.6 | +16.1 ± 0.6 |
| tert-butyl | 64.0 ± 0.4 | +15.6 ± 0.4 |
| acetyl | 42.5 ± 0.4 | +14.5 ± 0.4 |
| methoxycarbonyl | 64.3 ± 0.5 | +14.8 ± 0.4 |
| allyl | 54.0 ± 0.4 | +16.9 ± 0.4 |